Hydrogen transfer between molecules, calculated barrier (electronic energies, gas phase; relative to the pair in contact)

(barrier; kJ/mol)
C[O-].FCc1ccc(F)cc1 | CO.F[CH-]c1ccc(F)cc1 | 39 ± 3
N#CCCF.O=[N+]=O | N#CC[CH+]F.O=[NH+][O-] | 213 ± 2
CC(=O)CF.[OH-] | C/C([O-])=C\F.O | 10 ± 2
CC#[O+].FCOc1ccccc1 | C=C=O.FC/[O+]=C1\C=CC=CC1 | 98 ± 4
CC(=O)OC(=O)Cc1cccs1.CC(=O)[O-] | CC(=O)O.CC(=O)O/C([O-])=C\c1cccs1 | 52 ± 5
C#CCCC(=O)OC(C)=O.[C-]#N | C#CCCC(=O)OC(=C)[O-].C#N | 77 ± 4